Ring closure (ring of 5), calculated (gas phase, no zero-point energy)

(barrier, reaction energy; kJ/mol)
CC1N=C1C(Cl)=C=CCC=S → CC1[N-]/C1=C(/Cl)C1=CCC=[S+]1: 73 ± 9, +27 ± 9
CC(CCC(F)(F)F)C(=O)N=[N+]=[N-] → CC(CCC(F)(F)F)c1nnno1: 80 ± 4, +55 ± 4
CC#COC(Br)C=S → CC1=C=[O+][C@@H](Br)[C@H]1[S-]: 137 ± 2, +119 ± 9
CC#CC/C([O-])=C\C(C)=O → CC(=O)C1C(=O)C[C-]=C1C: 142 ± 2, +69 ± 2
C=CCCC(C)C(=O)N=[N+]=[N-] → C=CCCC(C)c1nnno1: 77 ± 3, +55 ± 3
C=C(F)N(C#CF)CCl → FC1=[C-][N+](CCl)=C(F)C1: 126 ± 3, -14 ± 3